Computed reactions, easiest found (electronic energies, gas phase; reactants and products apart; closed-shell steps only; ±0.6 kcal/mol)

{
  "reactant": "C=CC1(Cl)C=NNC1",
  "reactions_kcal_mol": [
    {
      "product": "C=CC1=CN=NC1.Cl",
      "reaction_energy": 10.6,
      "barrier": 29.5,
      "type": "loss of hydrogen chloride"
    },
    {
      "product": "C[C@@H]1[C@@H]2N=NC[C@]12Cl",
      "reaction_energy": 8.1,
      "barrier": 49.1
    },
    {
      "product": "C=C/C(Cl)=C\\[N-][NH+]=C",
      "reaction_energy": 30.9,
      "barrier": 57.4,
      "type": "ring opening"
    }
  ]
}

{
  "reactant": "NC1CC=NC1.NCSN1CC1",
  "reactions_kcal_mol": [
    {
      "product": "N[C@@H]1CN[C@H](NCSN2CC2)C1",
      "reaction_energy": -11.3,
      "barrier": 55.1,
      "type": "addition"
    }
  ]
}